Calculated relative energies of isomers, kcal/mol (gas phase, electronic energies; best shapes found; machine-learned potential, ±0.6 kcal/mol)

C/C(O)=C/C(N)=C=CN < CC1CC(N)=C=C(N)O1 < C/C=C/C(N)=C=C(N)O < CC(O)CC(=N)C#CN < CC(O)/C=C(/N)C#CN < NC#C[C@@]1(N)C[C@H](O)C1
0, 2, 3, 4, 11, 19

---

CC[SiH]1C=CCC1 < C#C[SiH](CC)CC < CC[Si]1(CC)C=C1 < CC[SiH](C)C1=CC1 < C=C=[Si](CC)CC
0, 22, 30, 41, 45

---

COC(N)(CC=N)OC < COC1(OC)CCNN1 < C=CC(NN)(OC)OC
0, 14, 30

---

C1=NCN=CC1 < C1=N[C@H]2C[C@H]2N1 < C1=CN2CN2C1
0, 8, 42